Computed reactions and their energies (electronic energies, gas phase; products apart; closed-shell steps only)

reaction, reaction energy (kJ/mol)
[N-]=[N+]=CCC(=O)OCc1ccccc1>>N=N/C=C/C(=O)OCc1ccccc1,11 ± 4
[N-]=[N+]=CCC(=O)OCc1ccccc1>>O=C([O-])CC=[N+]=NCc1ccccc1,149 ± 4
C=C(C(=O)[SiH3])/C(C)=N/C(C)C>>C=C(C([O-])=[SiH2])/C(C)=[NH+]/C(C)C,164 ± 3
C=C(C(=O)[SiH3])/C(C)=N/C(C)C>>C/C(=N\C(C)C)C1(C)[SiH2]C1=O,89 ± 3
C=C(C(=O)[SiH3])/C(C)=N/C(C)C>>C.C=C(/N=C/C)C(=C)C(=O)[SiH3],94 ± 3
C=C(C(=O)[SiH3])/C(C)=N/C(C)C>>C.C=C(/N=C\C)C(=C)C(=O)[SiH3],110 ± 3
C/C=C\NCSC>>C=C/C=N/CSC.[H][H],126 ± 2
C/C=C\NCSC>>CC/C=N/CSC,-17 ± 2
C/C=C\NCSC>>CC(C)/C=[NH+]/C[S-],69 ± 2
C/C=C\NCSC>>CCC1CSCN1,-75 ± 2
C=C(Cl)[C@@H](C)[C@H](O)F>>C/C=C(/C)Cl.O=CF,25 ± 2
C=C(Cl)[C@@H](C)[C@H](O)F>>C=C(Cl)C(C)C=O.F,49 ± 2
C=C(Cl)[C@@H](C)[C@H](O)F>>C=C(Cl)/C(C)=C/O.F,62 ± 2
C=C(Cl)[C@@H](C)[C@H](O)F>>C#C[C@@H](C)[C@H](O)F.Cl,126 ± 2
C=C(Cl)[C@@H](C)[C@H](O)F>>C=C(Cl)/C(C)=C\F.O,91 ± 2
C=C(Cl)[C@@H](C)[C@H](O)F>>C=C(Cl)CC.O=CF,36 ± 2
CN1C(F)=C(N)[C@@H]2O[C@@H]21>>C/N=C(F)/C(N)=C\C=O,-110 ± 3
CN1C(F)=C(N)[C@@H]2O[C@@H]21>>CN1CC(=O)C(N)=C1F,-139 ± 3
CN1C(F)=C(N)[C@@H]2O[C@@H]21>>CC1N=C(F)C(N)=CO1,-121 ± 3
CN1C(F)=C(N)[C@@H]2O[C@@H]21>>CC1(F)N=COC=C1N,-138 ± 3
CC(=O)Nc1ccc(-c2ccc(C)cc2)o1>>C.Cc1ccc(-c2ccc(N=C=O)o2)cc1,64 ± 5